Isomers, calculated energies in kcal/mol (gas phase, electronic energies; best shapes found; machine-learned potential)

CSC(C#N)CCC(C)=O < CSC1CC=C(C)OC1=N < CSC(C#N)C/C=C(/C)O < C=C(O)CCC(C#N)SC < CSC1=C=NC(C)(O)CC1
0.0, 7.7 ± 0.7, 11.4 ± 0.7, 13.0 ± 0.7, 46.1 ± 0.7

COC1(CS)COP(O)C1 < CO[C@]1(CS)CP(O)[C@@H]1O < COC(C=O)(CS)CPO < CO[C@]1(CPO)CS[C@@H]1O
0.0, 28.4 ± 0.7, 31.6 ± 0.7, 34.4 ± 0.7

NC(=O)CCSC=O < NC(=O)SCCC=O < N=CSCCC(=O)O < NC1OC(=O)CCS1 < N=COC(=O)CCS
0.0, 5.8 ± 0.6, 6.9 ± 0.6, 8.3 ± 0.6, 16.7 ± 0.6

CC(C#N)COC(F)(F)F < CCC(C#N)OC(F)(F)F < CC(=C=N)COC(F)(F)F < N=C1CC1COC(F)(F)F
0.0, 3.9 ± 0.7, 25.0 ± 0.7, 38.4 ± 0.7

C/C(N)=C\C(N)Br < C[C@H](N)[C@H](Br)C=N < C[C@H](N)[C@H]1N[C@@H]1Br < C[C@H]([NH3+])[C-]1N[C@@H]1Br
0.0, 4.3 ± 0.5, 21.0 ± 0.5, 82.3 ± 0.5

CC(C#N)CN < CC1CNC1=N < CC(=C=N)CN < CC=C=NCN < CC1(CN)C=N1 < CC1[C]NNC1
0.0, 14.8 ± 0.4, 27.3 ± 0.4, 29.2 ± 0.4, 42.8 ± 0.4, 58.2 ± 0.4

C=CC1(O)CCC(=O)C1 < C=CC1(CC)CC(=O)O1 < C=CC(O)(C=C=O)CC < CC[C@]1(C=C=O)O[C@@H]1C
0.0, 3.3 ± 0.4, 23.3 ± 0.4, 29.5 ± 0.4

CC(=O)CC(C#N)c1ccc(Cl)cc1 < N#CC(CCC=O)c1ccc(Cl)cc1 < N#CC(/C=C/CO)c1ccc(Cl)cc1 < N#CC(/C=C\CO)c1ccc(Cl)cc1 < N#C[C@H](C[C@@H]1CO1)c1ccc(Cl)cc1
0.0, 8.3 ± 1.0, 20.1 ± 1.0, 21.9 ± 1.0, 28.7 ± 1.0

CC(=O)NC(C#N)C=C(C)C < C=C(C)CC(C#N)NC(C)=O < CC1=N[C@H](C#N)C[C@@H](C)CO1
0.0, 0.1 ± 0.8, 8.9 ± 0.8

CCCC1=CCC(C)NC1 < C/C=C(/CCC)C/N=C/C < C=CC/C=C(\CN)CCC < CCCC1=C[CH-]C(C)[NH2+]C1
0.0, 14.7 ± 0.7, 19.9 ± 0.7, 54.9 ± 0.7